Computed reactions and their energies (electronic energies, gas phase; products apart, ions in contact; closed-shell steps only; ±0.6 kcal/mol)

CC(C)(C)CC[N+](C)(C)[O-]

| product | reaction energy (kcal/mol) | kind |
|---|---|---|
| C=CC(C)(C)C.CN(C)O | 6.5 |  |
| C=[N+](C)CCC(C)(C)C.[OH-] | 17.8 | loss of hydroxide |
| CC(C)(C)C[CH-][N+](C)(C)O | 39.8 | [1,3] hydrogen shift |
| CN(C)OCCC(C)(C)C | -9.7 | [1,2] shift of a group |
| CON(C)CCC(C)(C)C | -8.9 | [1,2] shift of a group |

C[C@H](O)O[C@H](CNN)SS

| product | reaction energy (kcal/mol) | kind |
|---|---|---|
| CC=O.NNCC(O)SS | 15.0 | loss of acetaldehyde |
| C=COC(CNN)SS.O | 22.2 | loss of water |
| C.NNCC(OC=O)SS | 5.5 | loss of methane |

OC1=CCOP1

| product | reaction energy (kcal/mol) | kind |
|---|---|---|
| C=C/C(O)=[PH+]\[O-] | 15.6 | ring opening |
| O=C1CCOP1 | -11.1 | [1,3] hydrogen shift |
| O=CCC(O)=P | 10.9 |  |
| O=C=CCOP | 12.1 |  |
| [OH2+]C1=CCO[P-]1 | 82.5 | [1,3] hydrogen shift |

CCCC1(C=O)CN1C

| product | reaction energy (kcal/mol) | kind |
|---|---|---|
| C=NC/C(=C\O)CCC | -7.5 |  |
| CCCC(=C=O)CNC | -6.6 |  |
| C=NC/C(=C/O)CCC | -4.5 |  |
| [CH]N(C)/C(=C\O)CCC | 34.7 |  |
| C=NC(C)(C=O)CCC | -12.8 |  |